Computed reactions, easiest found (gas phase, no zero-point energy; reactants and products apart; closed-shell steps only)

Start: C[C@H]1C(=S)C[C@]1(N)Cl
  C/C=C(\S)CC(=N)Cl   reaction energy -5.0 ± 0.6 kcal/mol, activation energy 28.8 ± 0.6 kcal/mol
  CC1C(=N)CC1=S.Cl   reaction energy +19.1 ± 0.6 kcal/mol, activation energy 29.1 ± 0.6 kcal/mol  (loss of hydrogen chloride)
  CC1=C(N)CC1=S.Cl   reaction energy +8.7 ± 0.6 kcal/mol, activation energy 29.4 ± 0.6 kcal/mol  (loss of hydrogen chloride)
  CC1C(=S)C=C1N.Cl   reaction energy +10.6 ± 0.6 kcal/mol, activation energy 30.2 ± 0.6 kcal/mol  (loss of hydrogen chloride)
  C=C(S)C(C)C(=N)Cl   reaction energy -3.1 ± 0.6 kcal/mol, activation energy 31.5 ± 0.6 kcal/mol
  CC1=C(S)CC1(N)Cl   reaction energy +3.3 ± 0.6 kcal/mol, activation energy 53.1 ± 0.6 kcal/mol
  C[C@H]1C(S)=C[C@]1(N)Cl   reaction energy +6.8 ± 0.6 kcal/mol, activation energy 58.4 ± 0.6 kcal/mol

* * *

Start: CCC(NCO)OC
  C=O.CCC(N)OC   reaction energy +19.0 ± 0.6 kcal/mol, activation energy 45.7 ± 0.6 kcal/mol  (loss of formaldehyde)
  CC/C=N/CO.CO   reaction energy +18.7 ± 0.6 kcal/mol, activation energy 60.1 ± 0.6 kcal/mol  (loss of methanol)
  C=NC(CC)OC.O   reaction energy +14.8 ± 0.6 kcal/mol, activation energy 60.8 ± 0.6 kcal/mol  (loss of water)

* * *

Start: C#C[C@H](C)[C@@H](O)C(=C)SC
  CC=C=CC/C(=C/O)SC   reaction energy -6.6 ± 0.7 kcal/mol, activation energy 32.2 ± 0.7 kcal/mol  ([3,3] sigmatropic shift)
  C=C(C=O)SC.C=C=CC   reaction energy +10.4 ± 0.7 kcal/mol, activation energy 43.7 ± 0.7 kcal/mol
  C=C1C=C(SC)[C@H](O)[C@H]1C   reaction energy -38.0 ± 0.7 kcal/mol, activation energy 73.5 ± 0.7 kcal/mol
  C=C1O[C@@H](C(=C)SC)[C@H]1C   reaction energy -11.5 ± 0.7 kcal/mol, activation energy 74.9 ± 0.8 kcal/mol

* * *

Start: CC/C(C)=C1\C(Cl)=NOC1C
  CC[C@]1(C)/C(=C(\Cl)N=O)[C@@H]1C   reaction energy +41.3 ± 0.8 kcal/mol, activation energy 67.7 ± 0.8 kcal/mol  ([1,5] shift of a group)
  C=C/C(=C(\C)CC)C(Cl)N=O   reaction energy +32.0 ± 0.8 kcal/mol, activation energy 86.3 ± 0.8 kcal/mol
  CC/C(C)=C(\C(=N)Cl)C(C)=O   reaction energy -31.6 ± 0.8 kcal/mol, activation energy 89.8 ± 0.8 kcal/mol
  CC1ONC(Cl)=C1C1(C)CC1   reaction energy +23.1 ± 0.8 kcal/mol, activation energy 97.6 ± 2.1 kcal/mol

* * *

Start: CSCC(CO)N=N
  C=O.CSC/C=N/N   reaction energy +13.3 ± 0.6 kcal/mol, activation energy 30.4 ± 0.6 kcal/mol  (loss of formaldehyde)
  CSC/C(CO)=N/N   reaction energy -7.8 ± 0.6 kcal/mol, activation energy 66.4 ± 0.6 kcal/mol  ([1,3] hydrogen shift)
  C/[NH+]=N\C(CO)C[S-]   reaction energy +25.3 ± 0.6 kcal/mol, activation energy 78.1 ± 0.6 kcal/mol  ([1,5] shift of a group)

* * *

Start: C=CN(NC)C(=C)C(C)(C)C
  C=C(/N=C/C)C(C)(C)C.C=N   reaction energy -10.6 ± 0.8 kcal/mol, activation energy 44.7 ± 0.8 kcal/mol
  C=C/N=C(/C)C(C)(C)C.C=N   reaction energy -3.9 ± 0.8 kcal/mol, activation energy 45.0 ± 0.8 kcal/mol
  C=C/N=C(\C)C(C)(C)C.C=N   reaction energy -9.4 ± 0.8 kcal/mol, activation energy 46.5 ± 0.8 kcal/mol
  C=CC/C(=N/NC)C(C)(C)C   reaction energy -7.2 ± 0.8 kcal/mol, activation energy 60.0 ± 0.8 kcal/mol  ([1,3] shift of a group)

* * *

Start: CCO/C(F)=C\C=O
  CCO/C=C\C(=O)F   reaction energy -12.8 ± 0.6 kcal/mol, activation energy 44.0 ± 0.6 kcal/mol  ([1,5] shift of a group)
  CC.O=C=CC(=O)F   reaction energy -10.1 ± 0.6 kcal/mol, activation energy 59.3 ± 0.6 kcal/mol  (loss of ethane)

* * *

Start: CC(=O)C(F)=C=O.N#N.OC/C(Br)=C\Br
  CC(=O)/C(F)=C1\N=N[C@H](Br)[C@](Br)(CO)O1   reaction energy +18.5 ± 1.1 kcal/mol, activation energy 77.7 ± 2.3 kcal/mol